Calculated reactions (electronic energies, gas phase; reactants and products apart; closed-shell steps only; machine-learned potential)

C[C:1]#CC=[C:2]=N.O=N[C:3]1=[CH:4]N1 → C[C:1]1=C=C[C:2](=N)[C@@:3]2(N=O)N[C@@H:4]12 ([4+2] cycloaddition): formed C1–C4, C2–C3; Ea = 27 ± 4 kJ/mol; ΔE -284 ± 3 kJ/mol


COCC1(C)[CH2:1]NC=[C:2]1C → COC[C@@]1(C)[CH:1]=[NH+][CH-][C@@H:2]1C (hydrogen shift): broken C1–H3; formed C2–H3; Ea = 266 ± 3 kJ/mol; ΔE 141 ± 3 kJ/mol

CO[CH2:1][C:2]1(C)C[NH:3]C=C1C → CC1=[C:2](C)C[N:3]=C1.CO[CH3:1] (fragmentation): broken C1–C2, N3–H4; formed C1–H4; Ea = 322 ± 3 kJ/mol; ΔE 57 ± 3 kJ/mol

CO[CH2:1][C:2]1(C)C(C)=C[NH:4][CH2:3]1 → CO[CH2:1][CH2:3]/[C:2](C)=C(/C)C=[NH:4] (rearrangement): broken C1–C2, C3–N4; formed C1–C3; Ea = 399 ± 3 kJ/mol; ΔE 33 ± 3 kJ/mol


C/C=C\[N:3]=[CH:4]\C.N[NH:2]C(F)=[CH2:1] → C/C=C\[NH:3][CH:4](C)[CH2:1]/C(F)=[N:2]/N (addition): broken N2–H5; formed C1–C4, H5–N3; Ea = 73 ± 3 kJ/mol; ΔE -129 ± 3 kJ/mol

C/C=C\[N:3]=C\[CH3:4].NN[C:2](F)=[CH2:1] → C/C=C\[N:3](C=[CH2:4])[C:2](F)(NN)[CH3:1] (addition): broken C4–H5; formed C1–H5, C2–N3; Ea = 137 ± 3 kJ/mol; ΔE -77 ± 3 kJ/mol

C/C=N/[CH:4]=[CH:3]\C.N[NH:2]C(F)=[CH2:1] → C/C=N/[CH:4]([CH2:1]/C(F)=[N:2]\N)[CH2:3]C (addition): broken N2–H5; formed C1–C4, H5–C3; Ea = 151 ± 3 kJ/mol; ΔE -128 ± 3 kJ/mol

C/C=N/[CH:3]=[CH:2]\C.C=C(F)N[NH2:1] → C=C(F)N[NH:1][CH:2](C)[CH2:3]/N=C/C (addition): broken N1–H4; formed N1–C2, H4–C3; Ea = 239 ± 3 kJ/mol; ΔE -79 ± 3 kJ/mol

C/C=C\N=C\C.N[NH:2]C(F)=[CH2:1] → C/C=C\N=C\C.N/[N:2]=C(/F)[CH3:1] (hydrogen shift, carried by another molecule): broken N2–H3; formed C1–H3; Ea = 273 ± 3 kJ/mol; ΔE -46 ± 3 kJ/mol


B1C[C:2](=[O:1])N=N1.C(=[O:3])[OH:4] → B1C[C:2]([OH:1])([O:3]C=[O:4])N=N1 (addition): broken O4–H5; formed O1–H5, C2–O3; Ea = 38 ± 3 kJ/mol; ΔE -42 ± 3 kJ/mol


CCC/[C:1](F)=C/[S:2][C:3](=O)[CH3:4] → CCC[CH:1](F)C=[S:2].O=[C:3]=[CH2:4] (loss of ketene): broken S2–C3, C4–H5; formed C1–H5; Ea = 286 ± 3 kJ/mol; ΔE 154 ± 3 kJ/mol

CCC/C(F)=C/[S:1][C:2](=O)[CH3:3] → CCC/C(F)=C/[SH:1].O=[C:2]=[CH2:3] (loss of ketene): broken S1–C2, C3–H4; formed S1–H4; Ea = 289 ± 3 kJ/mol; ΔE 144 ± 3 kJ/mol

CCC/C(F)=C/SC([CH3:1])=[O:2] → CCC/C(F)=C/SC(=[CH2:1])[OH:2] ([1,3] hydrogen shift): broken C1–H3; formed O2–H3; Ea = 297 ± 3 kJ/mol; ΔE 89 ± 3 kJ/mol

CC[CH2:1]/[C:2](=C/SC(C)=O)[F:3] → CC[CH:1]=[C:2]=CSC(C)=O.[FH:3] (loss of hydrogen fluoride): broken C1–H4, C2–F3; formed F3–H4; Ea = 312 ± 3 kJ/mol; ΔE 113 ± 3 kJ/mol


CC(/C(C=N)=C\[NH:2]C)=[CH2:1] → CC(=C(C=N)/C=[N:2]/C)[CH3:1] ([1,5] hydrogen shift): broken N2–H3; formed C1–H3; Ea = 118 ± 3 kJ/mol; ΔE 3 ± 3 kJ/mol

C[C:2](=[CH2:1])/[C:3](C=N)=C\[NH:4]C → C[C@@H:2]1[CH2:1][C@@:3]1(C=N)/C=[N:4]/C (rearrangement): broken N4–H5; formed C1–C3, C2–H5; Ea = 269 ± 9 kJ/mol; ΔE 33 ± 3 kJ/mol

C=C(C)/C(C=[NH:1])=[CH:2]\N[CH3:3] → C=C(C)/C(=C/[NH2:1])[CH:2]1N[CH2:3]1 (rearrangement): broken C3–H4; formed N1–H4, C2–C3; Ea = 275 ± 3 kJ/mol; ΔE 44 ± 3 kJ/mol

CC(/C(C=N)=[CH:2]\N[CH3:3])=[CH2:1] → CC1=C(C=N)[CH2:2]N[CH2:3][CH2:1]1 (rearrangement): broken C3–H4; formed C1–C3, C2–H4; Ea = 358 ± 9 kJ/mol; ΔE -54 ± 3 kJ/mol